Easiest reactions found, calculated (gas phase, no zero-point energy; products apart, ions in contact; closed-shell steps only; machine-learned potential)

reaction, barrier, reaction energy (kJ/mol)
O=C/C(=C\[SiH3])NCF>>FCNC1=CO[SiH2]C1,179 ± 2,-126 ± 2
O=C/C(=C\[SiH3])NCF>>O/C=C(\C=[SiH2])NCF,197 ± 2,125 ± 2
O=C/C(=C\[SiH3])NCF>>O[C@@H]1/C(=N/CF)[C@H]1[SiH3],199 ± 2,146 ± 2
O=C/C(=C\[SiH3])NCF>>C=N/C(C=O)=C/[SiH3].F,232 ± 2,80 ± 2
O=C/C(=C\[SiH3])NCF>>FCNC1=C[SiH2]OC1,253 ± 2,-146 ± 2
O=C/C(=C\[SiH3])NCF>>O=C/C(C[SiH3])=N\CF,300 ± 2,30 ± 2
CCCCC1=C(CC)N=CC1>>CCC1=N[C@@H]2CCCC[C@@H]1C2,328 ± 3,208 ± 3
CCCCC1=C(CC)N=CC1>>CCCCC1=C(CC)N[C]C1,330 ± 3,142 ± 3
CS[C@@]1(N)C[Si@H]1O>>C=C(N)SC.[OH+]=[SiH-],189 ± 9,138 ± 2
C=C=C1SC(=O)OCC1Cl>>C#CC1=CCOC(=O)S1.Cl,208 ± 3,66 ± 3
C=C=C1SC(=O)OCC1Cl>>C#C[C@@]12S[C@]1(O)OC[C@@H]2Cl,224 ± 3,95 ± 3
C=C=C1SC(=O)OCC1Cl>>C=C=C1C=COC(=O)S1.Cl,243 ± 3,49 ± 3
C=C=C1SC(=O)OCC1Cl>>S=C1OCC#CC(Cl)CO1,287 ± 3,168 ± 3
C=C=C1SC(=O)OCC1Cl>>C=C=C(SC(=O)O)C(=C)Cl,317 ± 3,11 ± 3
C=C=C1SC(=O)OCC1Cl>>C=C1O[C@@]23OC[C@H](Cl)[C@@]12S3,323 ± 3,161 ± 3
CNSC1=C=C(Cl)C=CN1>>C=N.S=c1cc(Cl)cc[nH]1,136 ± 3,-149 ± 3
CNSC1=C=C(Cl)C=CN1>>CNSC#C/C(Cl)=C\C=N,155 ± 3,56 ± 3
CNSC1=C=C(Cl)C=CN1>>CNSc1cc(Cl)ccn1,298 ± 3,-204 ± 3
COc1ccc(COC([O-])(OC)OC)cc1>>COC.COc1ccc(COC(=O)[O-])cc1,248 ± 3,-102 ± 3